Computed reactions, easiest found (gas phase, no zero-point energy; products apart; ±0.6 kcal/mol)

From O=C(O)C[C@@H](C(=O)O)[C@@H]1CO1

| product | barrier (kcal/mol) | reaction energy (kcal/mol) | kind |
|---|---|---|---|
| O=C1OC(O)(O)C[C@@H]1[C@@H]1CO1 | 46.5 | +8.1 |  |
| O=C1C[C@H]([C@@H]2CO2)C(O)(O)O1 | 50.9 | +10.2 |  |
| OC1=C[C@H]([C@@H]2CO2)C(O)(O)O1 | 56.7 | +35.5 |  |
| OC1=C(C2CO2)CC(O)(O)O1 | 56.7 | +30.8 |  |
| O=C(O)C/C(=C/CO)C(=O)O | 58.6 | -10.1 |  |
| O=C(O)[C@H](C=C(O)O)[C@@H]1CO1 | 77.3 | +23.2 | [1,3] hydrogen shift |
| O=C(O)CC(=C(O)O)C1CO1 | 78.3 | +19.0 | [1,3] hydrogen shift |
| C[C@@H](C(=O)O)[C@@H]1CO1.O=C=O | 83.9 | -4.3 | loss of carbon dioxide |

---

From C#CN1CC=CC(F)=C1C

| product | barrier (kcal/mol) | reaction energy (kcal/mol) | kind |
|---|---|---|---|
| C#C/N=C(C)/C(F)=C\C=C | 30.2 | +6.8 | ring opening |
| C#CN1C=CC=C(F)C1C | 51.3 | -3.1 | [1,5] hydrogen shift |
| C#CC1C=C(F)C(C)=NC1 | 53.5 | -11.4 | [1,5] shift of a group |
| FC1=C2CC[C]N2CC=C1 | 56.1 | -6.6 |  |
| C=CC1C=C=NC(C)=C1F | 65.0 | +17.9 | [3,3] sigmatropic shift |
| C#CN1CCC=C(F)C1=C | 74.8 | -2.1 | [1,5] hydrogen shift |

---

From NC(=O)C1N=C(N)PN1

| product | barrier (kcal/mol) | reaction energy (kcal/mol) | kind |
|---|---|---|---|
| N=C(O)C1N=C(N)PN1 | 50.0 | +15.8 | [1,3] hydrogen shift |
| NC=O.Nc1nc[nH]p1 | 51.2 | +4.4 |  |
| N=C1NC(C(N)=O)NP1 | 56.8 | +7.0 | [1,3] hydrogen shift |
| NC(=O)C1NP=C(N)N1 | 75.4 | +9.9 |  |
| [NH-]C1=NC(C(N)=O)[NH+]=[PH2]1 | 75.7 | +40.0 | [1,3] hydrogen shift |
| NC(=O)C1N=[PH]=C(N)N1 | 77.8 | +26.8 | [1,4] hydrogen shift |
| N=C=NC(NP)C(N)=O | 88.2 | +26.1 |  |